Lowest calculated barriers found (electronic energies, gas phase; products apart; closed-shell steps only; from a machine-learned potential)

From CC/C=C(\C)C(C)(C)OC
→ C/C=C/C(C)=C(C)C.CO: barrier 81.6 ± 0.4 kcal/mol, energy change +14.0 ± 0.4 kcal/mol
→ C.C=CC(=C)C(C)(C)OC: barrier 81.7 ± 2.0 kcal/mol, energy change +20.1 ± 0.4 kcal/mol
→ C/C=C\C(C)=C(C)C.CO: barrier 85.2 ± 0.5 kcal/mol, energy change +15.9 ± 0.4 kcal/mol

From C=CC(=C=CC)C#N
→ C/C=C1\CC=C1C#N: barrier 37.0 ± 0.6 kcal/mol, energy change -4.5 ± 0.6 kcal/mol
→ CC#C/C(C#N)=C\C: barrier 47.3 ± 0.6 kcal/mol, energy change -3.1 ± 0.6 kcal/mol
→ C=CC1=C(C#N)C1C: barrier 57.0 ± 0.6 kcal/mol, energy change +16.4 ± 0.6 kcal/mol
→ CC1=CC(C#N)=CC1: barrier 63.8 ± 0.6 kcal/mol, energy change -33.9 ± 0.6 kcal/mol
→ C=C/C=C(/C#N)C=C: barrier 69.7 ± 0.6 kcal/mol, energy change -14.9 ± 0.6 kcal/mol
→ C#N.C=CC#CC=C: barrier 71.9 ± 0.6 kcal/mol, energy change +29.4 ± 0.6 kcal/mol

From CC(=N)C(C)(C)C(C)(C)N
→ CC1(C)NC(C)(N)C1(C)C: barrier 57.6 ± 0.7 kcal/mol, energy change +4.9 ± 0.7 kcal/mol
→ C=C(C)C(C)(C)C(C)=N.N: barrier 69.2 ± 0.7 kcal/mol, energy change +13.4 ± 0.7 kcal/mol
→ C.CC(=N)C(C)(C)C(C)=N: barrier 84.5 ± 2.1 kcal/mol, energy change +9.9 ± 0.7 kcal/mol
→ C.CC1(C)NC(=N)C1(C)C: barrier 95.9 ± 0.7 kcal/mol, energy change +11.2 ± 0.7 kcal/mol
→ C.CC(C)(N)C(C)(C)C#N: barrier 101.3 ± 0.7 kcal/mol, energy change -0.5 ± 0.7 kcal/mol

From CC(C)(C)C[SiH2]S
→ CC(C)(C)C[SiH]=S.[H][H]: barrier 50.5 ± 0.5 kcal/mol, energy change +28.4 ± 0.5 kcal/mol
→ CC(C)(C)C.[SiH2]=S: barrier 56.0 ± 0.5 kcal/mol, energy change +25.1 ± 0.5 kcal/mol
→ CC(C)(C)C=[SiH2].S: barrier 78.3 ± 0.5 kcal/mol, energy change +64.4 ± 0.5 kcal/mol
→ CC1(C)C[SiH](S)C1.[H][H]: barrier 81.3 ± 0.5 kcal/mol, energy change +26.9 ± 0.5 kcal/mol
→ CC(C)(C)[SiH2]CS: barrier 94.8 ± 0.6 kcal/mol, energy change +21.0 ± 0.5 kcal/mol
→ C=C(C)CC.[H][H].[SiH2]=S: barrier 104.7 ± 0.5 kcal/mol, energy change +62.6 ± 0.5 kcal/mol

From [BH3-]N(CCC#C)[N+]#N
→ BNCCC#C.N#N: barrier 20.2 ± 0.6 kcal/mol, energy change -94.5 ± 0.6 kcal/mol

From C=CC#CC(CC)ON
→ CC=C=C1[C@H](C)[C@H]1ON: barrier 79.5 ± 0.6 kcal/mol, energy change +17.2 ± 0.7 kcal/mol
→ C#CC=C.C/C=C/ON: barrier 86.5 ± 0.6 kcal/mol, energy change +25.5 ± 0.6 kcal/mol